Isomers by computed energy, kJ/mol (gas phase, no zero-point energy; best shapes found)

isomer,energy
CCC(=N)C(N)O,0
CC/C(N)=C(/N)O,5 ± 2
NC(O)C1(N)CC1,48 ± 2

---

isomer,energy
BNC(S)=C=C(C=C)C(=N)Br,0
BNC#CC(=C/C)/C(Br)=N/S,38 ± 3
BNC1=C=C(C=C)C(Br)NS1,57 ± 3
BNC#C/C(C=C)=C(/Br)NS,70 ± 3
BN=C=C1/C(=C(/Br)NS)C1C,151 ± 3

---

isomer,energy
O=C(COC(F)(F)F)Oc1ccco1,0
C#CCC(=O)OC(=O)COC(F)(F)F,79 ± 4
C#C/C=C(/O)OC(=O)COC(F)(F)F,135 ± 4
O=C1C=C=COC(COC(F)(F)F)O1,172 ± 4
O=C(COC(F)(F)F)OC1C=C=CO1,302 ± 4

---

isomer,energy
C=CCCC(=O)OC(=O)CB(O)O,0
O=C(CB(O)O)OC1CC=CCO1,9 ± 4
C=CCCC(=O)O/C(O)=C/B(O)O,36 ± 4
C=CC/C=C(/O)OC(=O)CB(O)O,67 ± 4
C=CCOC(=C)OC(=O)CB(O)O,114 ± 4

---

isomer,energy
COC(=N)C1CCCC1,0
COC(N)=C1CCCC1,54 ± 3
C=C(CCC)C(=N)OC,56 ± 3
CCCC1(C)N=C1OC,171 ± 3

---

isomer,energy
O=C1CNCOC1=O,0
O=C=C(O)CNC=O,60 ± 2
O=C1O[C@@H]2NC[C@]12O,90 ± 2
C=[NH+]C1OC([O-])=C1O,279 ± 2

---

isomer,energy
CC(=O)CC(=O)OC1CCC(=O)C1,0
CC(=O)CC(=O)OC1(O)CC=CC1,29 ± 2
C=CCCC(=O)OC(=O)/C=C(/C)O,42 ± 2
C=CCCC(=O)OC(=O)CC(C)=O,59 ± 2
C=CCCC(=O)OC(=O)/C=C(\C)O,76 ± 2
CC(=O)CC(=O)OC1=CCCCO1,78 ± 2

---

isomer,energy
C=C1[C@H](C)B(C)C[C@@H]1C,0
C=CC(=C)C(C)B(C)C,44 ± 3
CB(C)C(C)C1=CCC1,82 ± 3

---

isomer,energy
CC(=O)OCC(=O)O,0
CC1(O)OCC(=O)O1,38 ± 1
CC(=O)OC(=O)CO,53 ± 1

---

isomer,energy
OC1=NCOC=C1,0
C=C/C(O)=N\C=O,2 ± 2
OC1=CCOC=N1,20 ± 2
OC1=N[C@@H]2O[C@@H]2C1,42 ± 2
[O-]C1=CCOC=[NH+]1,92 ± 2
O[C@@]12C=CO[C@@H]1N2,119 ± 2